Isomers, calculated energies in kcal/mol (electronic energies, gas phase; best shapes found; ±0.6 kcal/mol)

| isomer | energy |
|---|---|
| NC(=O)C1=NCCC1Cl | 0.0 |
| N=C(O)C1=NCCC1Cl | 13.6 |
| N/C(O)=C1/N=CCC1Cl | 15.8 |
| C=N/C(C(N)=O)=C(\C)Cl | 23.3 |
| C/C=N\C(=C\Cl)C(N)=O | 23.9 |